Computed reactions, easiest found (gas phase, no zero-point energy; products apart; closed-shell steps only)

product, reaction energy, barrier (kcal/mol)

C=CC#CC1=C(C)C1
C=CC=C=C1CC1=C	0 ± 1	52 ± 1  ([1,5] hydrogen shift)
CC1=C=C=C=CCC1	+30 ± 1	60 ± 1  ([1,5] shift of a group)
CC12CC=C=C=C1C2	+38 ± 1	62 ± 1  (ring closure (ring of 6))
C=C=C=C=C=C(C)C	-6 ± 1	71 ± 1
C=CC=C=C1C=C1C	+7 ± 1	83 ± 1  ([1,5] hydrogen shift)

CCO[C@@]1(N=O)C[C@H]1N
CCO/C(CC=N)=N\O	-27 ± 1	34 ± 1
CCO/C(=C\N)CN=O	-7 ± 1	51 ± 2
CCOC1(N[O-])CC1=[NH2+]	+33 ± 2	55 ± 1  ([1,3] hydrogen shift)

C[C@@H](Cl)C(=S)[C@@H](O)S
CC(Cl)C(S)(S)C=O	-3 ± 1	21 ± 1
C[C@@H](Cl)[C@@]1(S)S[C@@H]1O	-1 ± 1	30 ± 1
C[C@@H](Cl)C(=S)[C@@H]([OH2+])[S-]	+31 ± 1	36 ± 1  ([1,3] hydrogen shift)
CC(Cl)C(=S)C=O.S	+15 ± 1	53 ± 1  (loss of hydrogen sulfide)
C=CC(=S)C(O)S.Cl	+17 ± 1	57 ± 1  (loss of hydrogen chloride)
CC(Cl)/C(S)=C(\O)S	0 ± 1	61 ± 1  ([1,3] hydrogen shift)

C=C/C(=C/C)C(C#N)NC
C#N.C=CC(C=C)=CNC	+22 ± 1	49 ± 1  (loss of hydrogen cyanide)
C/N=C\C#N.CC=C=CC	+32 ± 1	62 ± 1

C=C(O)[C@@H]1C[C@H](C)C=CN1
C=C(O)/C=C/C(C)CC=N	+14 ± 1	76 ± 1
C.C=C(O)C1CC=CC=N1	+19 ± 1	83 ± 1  (loss of methane)
C=CC(C)CC(=N)C(=C)O	+9 ± 1	85 ± 2
C#C[C@@H]1C[C@H](C)C=CN1.O	+33 ± 1	86 ± 1  (loss of water)
C=C=O.CC1C=CNCC1	+20 ± 1	103 ± 1  (loss of ketene)

C=C(C)C(F)([SiH3])N(C)N
C=C(C)/C(F)=N/C.N[SiH3]	-30 ± 1	43 ± 1
CC(C)=C(F)[SiH3].CN=N	+17 ± 1	53 ± 1
C=NN.CC(C)=C(F)[SiH3]	+14 ± 1	59 ± 1
C=C(C)C(F)([SiH2-])[NH+](C)N	+48 ± 1	64 ± 1  ([1,3] hydrogen shift)
C=C(C)C(F)[SiH2]N(C)N	-13 ± 1	83 ± 1